Calculated barriers (electronic energies, gas phase; relative to separate molecules)

C/N=C\C#N.C=CC=C
* CN1CC=CCC1C#N, barrier 24.0 ± 0.7 kcal/mol
* C/N=C\C1=NCC=CC1, barrier 27.8 ± 0.6 kcal/mol
* C=C[C@@H](C)[C@@H](C#N)N=C, barrier 30.7 ± 0.6 kcal/mol

---

C/N=C\c1ccco1.C=CC=C
* CN1CC=CCC1c1ccco1, barrier 23.2 ± 0.8 kcal/mol
* C=C[C@@H]1C[C@@H]2C=C[C@@]1(/C=N\C)O2, barrier 23.3 ± 0.9 kcal/mol
* C=C=CCC1C=C(/C=N\C)OC1, barrier 57.8 ± 0.9 kcal/mol

---

C=CC=C.C=NCC(=C)C
* C=C(C)CN1CC=CCC1, barrier 25.8 ± 0.7 kcal/mol

---

C=CC=C.C=NCN(C)C
* C=CC(CN=C)CN(C)C, barrier 43.1 ± 0.7 kcal/mol

---

C=CC=C.C=NCCC(C)=O
* C=CC(C)C/N=C/CC(C)=O, barrier 32.8 ± 0.8 kcal/mol
* C=C=CCCNCCC(C)=O, barrier 41.3 ± 0.8 kcal/mol
* C=CCCC(CN=C)C(C)=O, barrier 77.3 ± 0.8 kcal/mol

---

C/N=C/CC(=O)O.C=CC=C
* C=CC(C)N(C)/C=C/C(=O)O, barrier 36.7 ± 0.8 kcal/mol
* C=CC(C)OC(=O)C/C=N/C, barrier 49.0 ± 0.8 kcal/mol
* C=CC(CC(=O)O)N(C)C=C, barrier 50.4 ± 0.8 kcal/mol
* C=CCCOC(=O)C/C=N/C, barrier 62.4 ± 0.8 kcal/mol

---

C/N=C/CF.C=CC=C
* CN1CC=CCC1CF, barrier 23.2 ± 0.6 kcal/mol
* C=C[C@@H](C)[C@H](CF)N=C, barrier 33.2 ± 0.6 kcal/mol

---

C/N=C/OC(F)(F)F.C=C/C=C/OC
* CO[C@@H]1C=CCN(C)[C@H]1OC(F)(F)F, barrier 29.3 ± 1.0 kcal/mol
* C=NC(CC/C=C/OC)OC(F)(F)F, barrier 36.3 ± 1.0 kcal/mol
* C=N[C@@H](OC(F)(F)F)[C@H](C)/C=C/OC, barrier 39.8 ± 1.0 kcal/mol
* C/N=C(\C/C=C/COC)OC(F)(F)F, barrier 71.2 ± 1.0 kcal/mol

---

C=C/C=C/OC.C=NCOC(F)(F)F
* COC1C=CCCN1COC(F)(F)F, barrier 19.7 ± 1.0 kcal/mol
* COC1C=CCN(COC(F)(F)F)C1, barrier 27.4 ± 1.0 kcal/mol
* CO/C=C/C(C)C/N=C\OC(F)(F)F, barrier 35.5 ± 1.0 kcal/mol
* C=C[C@@H](COC)[C@@H](N=C)OC(F)(F)F, barrier 95.2 ± 1.0 kcal/mol

---

C=C/C=C/OC.C=NCP(C)C
* CO/C=C/CCC/N=C/P(C)C, barrier 32.9 ± 0.8 kcal/mol

---

C=C/C=C/OC.C=NCCC#N
* COC1C=CCCN1CCC#N, barrier 24.8 ± 0.9 kcal/mol
* COC1C=CCN(CCC#N)C1, barrier 33.9 ± 0.8 kcal/mol
* CO/C=C/C(C)C/N=C/CC#N, barrier 35.7 ± 0.9 kcal/mol
* C=NCC=C=NCC/C=C/OC, barrier 54.2 ± 0.9 kcal/mol

---

C=CC(=C)OC.C=NCBr
* COC1=CCCN(CBr)C1, barrier 28.5 ± 0.7 kcal/mol
* C=CC(CC/N=C\Br)OC, barrier 28.9 ± 0.8 kcal/mol
* C=C(OC)C(C)C/N=C\Br, barrier 29.7 ± 0.7 kcal/mol
* C=C(CCC/N=C/Br)OC, barrier 31.3 ± 0.7 kcal/mol
* C=CC(C)(C/N=C\Br)OC, barrier 33.8 ± 0.7 kcal/mol
* C=NC(Br)C/C=C(\C)OC, barrier 44.9 ± 2.1 kcal/mol